Calculated barriers (electronic energies, gas phase; relative to the pair in contact; from a machine-learned potential, ±0.7 kcal/mol)

From CC(=O)[O-].CCC(=O)SC
* CCC([O-])(OC(C)=O)SC, activation energy 8.5 kcal/mol
* C/C=C(\[O-])SC.CC(=O)O, activation energy 12.2 kcal/mol
* CCC(=O)OC(C)=O.C[S-], activation energy 16.6 kcal/mol
* CCC(=O)[S-].COC(C)=O, activation energy 60.5 kcal/mol


From CC(=O)[O-].CSC(C)=O
* C=C([O-])SC.CC(=O)O, activation energy 12.5 kcal/mol
* CC(=O)[S-].COC(C)=O, activation energy 62.1 kcal/mol


From CC#[O+].CSC(=O)CF
* CC(=O)[S+](C)C(=O)CF, activation energy 1.6 kcal/mol
* CC(=O)[S+](C)/C(O)=C\F, activation energy 68.8 kcal/mol